Computed reactions, easiest found (gas phase, no zero-point energy; products apart)

C=C(C)CO/C(C)=C(/C)S

| product | reaction energy (kJ/mol) | barrier (kJ/mol) |
|---|---|---|
| CC(=S)[C@]1(C)C[C@@H](C)CO1 | -89 ± 3 | 168 ± 3 |
| C=C(C)CC(C)(S)C(C)=O | -84 ± 3 | 168 ± 9 |
| C=C(C)COC(C)C(C)=S | -9 ± 3 | 313 ± 3 |
| C=C(C)CO.C=C=C(C)S | +131 ± 3 | 328 ± 3 |
| C=C1CO[C@](C)([C@H](C)S)C1 | -68 ± 3 | 372 ± 3 |